Calculated reaction path (gas phase, no zero-point energy; ±0.6 kcal/mol)

Br[C@]12C=C[C@H](CCO1)C2 → O=CCC1CC=C(Br)C1

18
reactant, positions in Å
Br 2.59 -1.84 -0.68
C 1.09 -0.68 -0.32
C 0.63 0.10 -1.54
C -0.68 0.33 -1.40
C -1.17 -0.26 -0.09
C -0.90 0.72 1.06
C 0.55 1.21 1.01
O 1.50 0.18 0.73
C -0.17 -1.42 0.09
H 1.29 0.46 -2.30
H -1.29 0.93 -2.06
H -2.21 -0.58 -0.10
H -1.56 1.59 1.01
H -1.09 0.21 2.01
H 0.64 1.99 0.24
H 0.86 1.63 1.96
H -0.09 -1.79 1.11
H -0.38 -2.23 -0.60

18
transition state, 50.8 kcal/mol above the reactant
Br 2.65 -1.91 -0.64
C 1.07 -0.91 -0.61
C 0.75 0.04 -1.57
C -0.44 0.64 -1.15
C -1.10 -0.23 -0.05
C -0.95 0.60 1.24
C 0.44 1.18 1.04
O 1.42 0.33 0.98
C -0.17 -1.46 0.03
H 1.44 0.43 -2.30
H -1.00 1.35 -1.74
H -2.12 -0.49 -0.28
H -1.70 1.40 1.27
H -1.04 -0.01 2.14
H 0.17 1.54 -0.18
H 0.70 2.16 1.46
H 0.01 -1.80 1.04
H -0.53 -2.30 -0.57

18
product, -3.1 kcal/mol relative to the reactant
Br 2.58 -1.98 -1.05
C 1.03 -0.93 -0.90
C 0.82 0.23 -1.52
C -0.56 0.74 -1.20
C -1.01 -0.13 0.00
C -0.80 0.59 1.34
C 0.63 0.97 1.58
O 1.33 0.43 2.41
C -0.13 -1.40 -0.07
H 1.51 0.72 -2.19
H -1.23 0.61 -2.06
H -2.06 -0.38 -0.08
H -1.41 1.51 1.35
H -1.12 -0.04 2.16
H -0.57 1.80 -0.96
H 1.04 1.78 0.95
H 0.19 -1.74 0.92
H -0.63 -2.23 -0.56

Bond lengths, start to saddle to product (Å; atoms in order): C2–O8 1.42, 2.04, 3.59; C7–H15 1.09, 1.30, 2.93; C4–H15 2.68, 1.46, 1.09